Lowest calculated barriers found (gas phase, electronic energies; reactants and products apart; machine-learned potential)

Reactant: C/C=C/C(N)P.SN1C=NCO1
Product: C[C@@H](C[C@H](N)P)SN1C=NCO1
Barrier: 138 ± 4 kJ/mol
Reaction energy: -107 ± 4 kJ/mol

Reactant: C/C=C/C(N)P.SN1C=NCO1
Product: C[C@@H](C[C@@H](N)P)[C@H]1N=CON1S
Barrier: 153 ± 4 kJ/mol
Reaction energy: -128 ± 4 kJ/mol

Reactant: C/C=C/C(N)P.SN1C=NCO1
Product: CC[C@@H]([C@H](N)P)[C@@H]1N=CON1S
Barrier: 192 ± 4 kJ/mol
Reaction energy: -103 ± 4 kJ/mol

Reactant: C/C=C/C(N)P.SN1C=NCO1
Product: C/C=C/C(N)PN1CON(S)C1
Barrier: 292 ± 4 kJ/mol
Reaction energy: -78 ± 4 kJ/mol

* * *

Reactant: CC(=S)OCS.O/C=C(/F)Cl
Product: C[C@@](S)(OCS)[C@](F)(Cl)C=O
Barrier: 141 ± 3 kJ/mol
Reaction energy: -52 ± 3 kJ/mol

Reactant: CC(=S)OCS.O/C=C(/F)Cl
Product: C[C@@H](OCS)S[C@@](F)(Cl)C=O
Barrier: 168 ± 3 kJ/mol
Reaction energy: -49 ± 3 kJ/mol

Reactant: CC(=S)OCS.O/C=C(/F)Cl
Product: C=C(OCS)S[C@@H](O)[C@@H](F)Cl
Barrier: 173 ± 3 kJ/mol
Reaction energy: -38 ± 3 kJ/mol

Reactant: CC(=S)OCS.O/C=C(/F)Cl
Product: CC(S)(O/C=C(/F)Cl)OCS
Barrier: 182 ± 3 kJ/mol
Reaction energy: 3 ± 3 kJ/mol

Reactant: CC(=S)OCS.O/C=C(/F)Cl
Product: C=C(OCS)SC(F)(Cl)CO
Barrier: 184 ± 3 kJ/mol
Reaction energy: -22 ± 3 kJ/mol

Reactant: CC(=S)OCS.O/C=C(/F)Cl
Product: CC(=S)OCS[C@@H](O)[C@@H](F)Cl
Barrier: 199 ± 9 kJ/mol
Reaction energy: -103 ± 3 kJ/mol

* * *

Reactant: BNC(N)OC.NC1=NCCO1
Product: COC(N)NBNC1=NCCO1.[H][H]
Barrier: 164 ± 4 kJ/mol
Reaction energy: -81 ± 4 kJ/mol

Reactant: BNC(N)OC.NC1=NCCO1
Product: COC(N)NBOCC/N=C/N
Barrier: 199 ± 4 kJ/mol
Reaction energy: -146 ± 4 kJ/mol

* * *

Reactant: CCCN(CN)CNC
Product: C=NC.CCCNCN
Barrier: 228 ± 3 kJ/mol
Reaction energy: 67 ± 3 kJ/mol

Reactant: CCCN(CN)CNC
Product: C=N.CCCNCNC
Barrier: 236 ± 3 kJ/mol
Reaction energy: 82 ± 3 kJ/mol

* * *

Reactant: C#C/C(C)=C\C(C=O)=N\C
Product: CC1=C=CN(C)C(C=O)=C1
Barrier: 92 ± 3 kJ/mol
Reaction energy: -24 ± 3 kJ/mol

Reactant: C#C/C(C)=C\C(C=O)=N\C
Product: CN=C=CC(C)=C=CC=O
Barrier: 240 ± 3 kJ/mol
Reaction energy: -7 ± 3 kJ/mol

Reactant: C#C/C(C)=C\C(C=O)=N\C
Product: C/N=C1/CC(C)=C=CC1=O
Barrier: 306 ± 3 kJ/mol
Reaction energy: 1 ± 3 kJ/mol